Computed reactions and their energies (gas phase, electronic energies; reactants and products apart; closed-shell steps only; machine-learned potential)

reactant: C=[C:1]([NH:2]N)[O:3]C=[S:4]
product: C(=[O:3])[SH:4].C=[C:1]=[N:2]N
bonds: broken C1-O3, N2-H5; formed S4-H5
reaction energy: 69 ± 2 kJ/mol

reactant: NNC(=[CH2:1])[O:2][CH:3]=S
product: NNC([CH2:1][CH:3]=S)=[O:2]
bonds: broken O2-C3; formed C1-C3
reaction energy: -109 ± 2 kJ/mol

reactant: C=[C:1]([NH:2]N)[O:3][CH:4]=S
product: C=[C:1]=[O:3].N[NH:2][CH:4]=S
bonds: broken C1-N2, O3-C4; formed N2-C4
reaction energy: -2 ± 2 kJ/mol

reactant: C=C(N[NH2:1])O[CH:2]=S
product: C=C([NH+]=[NH:1])O[CH2:2][S-]
bonds: broken N1-H3; formed C2-H3
reaction energy: 158 ± 2 kJ/mol

reactant: [SiH3]O[SiH2]C(=[CH2:1])[CH2:2][O:3][NH2:4]
product: [O:3]=[NH:4].[SiH3]O[SiH2]C([CH3:1])=[CH2:2]
bonds: broken C2-O3, N4-H5; formed C1-H5
reaction energy: 97 ± 2 kJ/mol

reactant: C=[C:1]([CH2:2][O:3]N)[SiH2:4]O[SiH3]
product: C=[C:1]=[CH2:2].N[O:3][SiH2:4]O[SiH3]
bonds: broken C1-Si4, C2-O3; formed O3-Si4
reaction energy: 6 ± 2 kJ/mol

reactant: [SiH3]O[SiH2][C:2](CO[NH2:3])=[CH2:1]
product: [SiH3]O[SiH2][CH:2]1CO[NH:3][CH2:1]1
bonds: broken N3-H4; formed C1-N3, C2-H4
reaction energy: -52 ± 2 kJ/mol

reactant: C/C=C(\CC)S/[CH:1]=C/[OH:2]
product: C/C=C(\CC)S[CH2:1]C=[O:2]
bonds: broken O2-H3; formed C1-H3
reaction energy: -23 ± 3 kJ/mol

reactant: CC/[C:2](S/[CH:3]=[CH:4]/O)=[CH:1]\C
product: CC[C@:2]12S[C@H:3]1[C@H:4](O)[C@H:1]2C
bonds: formed C1-C4, C2-C3
reaction energy: 8 ± 3 kJ/mol

reactant: CC/[C:2](=[CH:1]\C)[S:3]/C=[CH:4]/O
product: CC[C:2]#[C:1]C.O[CH2:4]C=[S:3]
bonds: broken C1-H5, C2-S3; formed C4-H5
reaction energy: 146 ± 3 kJ/mol

reactant: CCN/[CH:2]=[CH:1]/C.SC1CC[NH:3][O:4]1
product: CCN[C@H:2]1[C@H:1](C)[NH:3]CC[C@@H](S)[O:4]1
bonds: broken N3-O4; formed C1-N3, C2-O4
reaction energy: -191 ± 4 kJ/mol

reactant: CCN/[CH:2]=[CH:1]/C.SC1CC[NH:3]O1
product: CCN[CH2:2][C@H:1](C)[N:3]1CC[C@H](S)O1
bonds: broken N3-H4; formed C1-N3, C2-H4
reaction energy: -56 ± 4 kJ/mol

reactant: C=[C:1]1[C@H:2]([Br:3])[C@H:4]1C(=N)SC
product: C=[C:1](/[CH:2]=[CH:4]/C(=N)SC)[Br:3]
bonds: broken C1-C4, C2-Br3; formed C1-Br3
reaction energy: -95 ± 3 kJ/mol

reactant: CSC([C@@H:3]1[C@@H](Br)[C:2]1=[CH2:1])=[NH:4]
product: CS/C(=[CH:3]/C(Br)[C:2]#[CH:1])[NH2:4]
bonds: broken C1-H5, C2-C3; formed N4-H5
reaction energy: 11 ± 3 kJ/mol

reactant: C=C1[C@H](Br)[C@H:1]1C(SC)=[NH:2]
product: C=C1C(Br)/[C:1]1=C(\SC)[NH2:2]
bonds: broken C1-H3; formed N2-H3
reaction energy: 41 ± 3 kJ/mol

reactant: C=C1[C@H:1]([Br:2])[C@H:3]1C(=N)SC
product: C=C1[CH:1]=[C:3]1C(=N)SC.[BrH:2]
bonds: broken C1-Br2, C3-H4; formed Br2-H4
reaction energy: 142 ± 3 kJ/mol

reactant: CSC([C@@H]1[C@@H](Br)[C:2]1=[CH2:1])=[NH:3]
product: CSC1=[N:3][C@@:2]2([CH3:1])[C@H](Br)[C@@H]12
bonds: broken N3-H4; formed C1-H4, C2-N3
reaction energy: 20 ± 3 kJ/mol

reactant: CSC([C@@H]1[C@@H](Br)[C:2]1=[CH2:1])=[NH:3]
product: CSC1=[N:3][CH2:1][C@@H:2]2[C@H](Br)[C@@H]12
bonds: broken N3-H4; formed C1-N3, C2-H4
reaction energy: 158 ± 3 kJ/mol

reactant: C=[C:1]=C(CC)[O:2][CH2:3][NH2:4]
product: C=[CH:1]C(CC)=[O:2].[CH2:3]=[NH:4]
bonds: broken O2-C3, N4-H5; formed C1-H5
reaction energy: -24 ± 2 kJ/mol

reactant: CC[C:2](=C=[CH2:1])[O:3][CH2:4]N
product: CC[C:2]#C[CH3:1].N[CH:4]=[O:3]
bonds: broken C2-O3, C4-H5; formed C1-H5
reaction energy: -43 ± 2 kJ/mol

reactant: C=C=C(CC)[O:1][CH2:2][NH2:3]
product: C=C=C(CC)[OH:1].[CH2:2]=[NH:3]
bonds: broken O1-C2, N3-H4; formed O1-H4
reaction energy: 84 ± 2 kJ/mol

reactant: NCO[C:2](=C=[CH2:1])[CH2:3][CH3:4]
product: NCO[C:2]#C[CH3:1].[CH2:3]=[CH2:4]
bonds: broken C2-C3, C4-H5; formed C1-H5
reaction energy: 143 ± 2 kJ/mol

reactant: C[C@@]1([CH:2]=[CH2:1])O[C@H](F)[CH:4]=[CH:3]1
product: C[C@]12O[C@H](F)[C@@H:4]3[CH2:1][C@H:2]1[C@H:3]23
bonds: formed C1-C4, C2-C3
reaction energy: 64 ± 3 kJ/mol

reactant: C=C[C@@]1(C)C=[CH:1][C@@H:2]([F:3])O1
product: C=CC1(C)C=[C:1]=[CH:2]O1.[FH:3]
bonds: broken C1-H4, C2-F3; formed F3-H4
reaction energy: 298 ± 3 kJ/mol

reactant: C=C[C@@:1]1(C)C=[CH:2][C@@H:3](F)[O:4]1
product: C=C/[C:1](C)=C/[CH2:2][C:3](F)=[O:4]
bonds: broken C1-O4, C3-H5; formed C2-H5
reaction energy: -56 ± 3 kJ/mol

reactant: C[C@:3]1([CH:2]=[CH2:1])C=[CH:4][C@@H](F)[O:5]1
product: C[C:3]1=C[C@@H:4]2[C@@H](F)[O:5][C@H:2]1[CH2:1]2
bonds: broken C3-O5; formed C1-C4, C2-O5
reaction energy: -29 ± 3 kJ/mol

reactant: C=C[C@@:1]1([CH3:2])C=C[C@@H:3](F)O1
product: C=C[c:1]1cc[c:3](F)o1.[CH4:2]
bonds: broken C1-C2, C3-H4; formed C2-H4
reaction energy: 34 ± 3 kJ/mol

reactant: C=C[C@@]1(C)[CH:1]=C[C@@H:2](F)[O:3]1
product: C=C[C@@]1(C)[C@@H:1](/C=[CH:2]/F)[O:3]1
bonds: broken C2-O3; formed C1-O3
reaction energy: 114 ± 3 kJ/mol

reactant: C[C@@H]1[C@@H](Cl)[CH2:2][S:1]1.O=CSC#[C:3]Br
product: C[C@@H]1[C@@H](Cl)[CH2:2][C@@:3](Br)([C]SC=O)[S:1]1
bonds: broken S1-C2; formed S1-C3, C2-C3
reaction energy: -68 ± 4 kJ/mol

reactant: C[C:1]1=[C:2]2C[C@@H:3](C)[C@@H:4]2[CH2:5]C1=O
product: C[C@@H:1]1C(=O)[CH:5]=[CH:4][C@:2]12C[C@H:3]2C
bonds: broken C3-C4, C5-H6; formed C1-H6, C2-C3
reaction energy: -17 ± 2 kJ/mol

reactant: c1c[n:3]cc[c:2]1C[CH3:1]
product: C1=C[NH:3]C=C[C:2]12C[CH2:1]2
bonds: broken C1-H4; formed C1-C2, N3-H4
reaction energy: 157 ± 2 kJ/mol

reactant: CC[c:1]1[cH:2]cn[cH:3][cH:4]1
product: CC[C@:1]12[C@@H:2]3C=N[C@H:3]1[C@H:4]23
bonds: formed C1-C3, C2-C4
reaction energy: 268 ± 2 kJ/mol

reactant: C[CH2:1]c1cc[n:2]cc1
product: C[CH:1]=C1C=C[NH:2]C=C1
bonds: broken C1-H3; formed N2-H3
reaction energy: 86 ± 2 kJ/mol

reactant: CCc1[cH:1]cnc[cH:2]1
product: CCC1=[C:1]=CN=C[CH2:2]1
bonds: broken C1-H3; formed C2-H3
reaction energy: 315 ± 2 kJ/mol

reactant: C=CN[C:1]#C[NH:2][CH:3](C)[OH:4]
product: C=CN[CH:1]=C=[NH:2].C[CH:3]=[O:4]
bonds: broken N2-C3, O4-H5; formed C1-H5
reaction energy: 25 ± 3 kJ/mol

reactant: C=CNC#C[NH:1][CH:2](C)[OH:3]
product: C=CNC#C[NH2:1].C[CH:2]=[O:3]
bonds: broken N1-C2, O3-H4; formed N1-H4
reaction energy: 62 ± 3 kJ/mol

reactant: C=CN[C:1]#C[NH:2][CH:3](O)[CH3:4]
product: C=CN[CH:1]=C=[NH:2].O[CH:3]=[CH2:4]
bonds: broken N2-C3, C4-H5; formed C1-H5
reaction energy: 64 ± 3 kJ/mol

reactant: CC(O)N[C:4]#C[NH:3][CH:2]=[CH2:1]
product: CC(O)N[CH:4]=C=[NH:3].[CH:1]#[CH:2]
bonds: broken C1-H5, C2-N3; formed C4-H5
reaction energy: 125 ± 3 kJ/mol

reactant: C=C[NH:1][C:2]#CNC(C)O
product: C=C/[N:1]=[CH:2]\[C]NC(C)O
bonds: broken N1-H3; formed C2-H3
reaction energy: 34 ± 3 kJ/mol

reactant: C=CNC#C[NH:1][CH:2](O)[CH3:3]
product: C=CNC#C[NH2:1].O[CH:2]=[CH2:3]
bonds: broken N1-C2, C3-H4; formed N1-H4
reaction energy: 101 ± 3 kJ/mol

reactant: C[C:1](C)=C(C#N)/N=C1/C[NH:2]1
product: C[CH:1](C)/C(C#N)=N\C1=[N:2]C1
bonds: broken N2-H3; formed C1-H3
reaction energy: 31 ± 3 kJ/mol

reactant: C[C:1](C)=C(C#N)/N=C1/[CH2:2][NH:3]1
product: C[C:1]1(C)C(C#N)=NC(=[CH2:2])[NH:3]1
bonds: broken C2-N3; formed C1-N3
reaction energy: -145 ± 3 kJ/mol

reactant: CC(C)=C(C#N)/N=[C:1]1/[CH2:2][NH:3]1
product: CC(C)=C(C#N)N=[C:1]=[N:3][CH3:2]
bonds: broken C1-C2, N3-H4; formed C2-H4
reaction energy: -94 ± 3 kJ/mol

reactant: CC(C)=C(C#N)/N=[C:1]1/[CH2:2][NH:3]1
product: CC(C)=C(C#N)N=[C:1]=[CH:2][NH2:3]
bonds: broken C1-N3, C2-H4; formed N3-H4
reaction energy: -25 ± 3 kJ/mol